[1,3] hydrogen shift: 6 computed examples (gas phase, no zero-point energy; closed-shell steps only; from a machine-learned potential, ±0.6 kcal/mol)

(barrier, reaction energy; kcal/mol)
- C=C(N)C=C=C(N)N → C=C(N)/C=C/C(=N)N: 37.9, -24.2
- CN1CCC(=O)C1=S → CN1CC=C(O)C1=S: 74.6, -2.3
- COCCC/C=N/CN → COCC/C=C/NCN: 66.7, 4.9
- CC(=O)NC1CCC=C1[SiH3] → C/C(O)=N\C1CCC=C1[SiH3]: 45.2, 13.0
- CCN/C(N)=C(/N)SC → CCN/C(N)=C(/[NH-])[SH+]C: 70.2, 63.9
- CC(=O)CC1=CCCC1 → C/C(O)=C/C1=CCCC1: 68.3, 5.7